Computed activation energies (gas phase, no zero-point energy; relative to separate molecules; closed-shell steps only; machine-learned potential)

C=C(SC)C(=S)CC
* CCC1=C(SC)CS1, Ea = 26.2 ± 0.6 kcal/mol  (ring closure (ring of 4))
* C/C=C1\SC1(C)SC, Ea = 51.4 ± 0.6 kcal/mol
* C=C=C(S)CC.C=S, Ea = 51.4 ± 0.6 kcal/mol

O[C@@H]1CO[C@@H]1Cl
* Cl.O=C1COC1, Ea = 59.1 ± 0.5 kcal/mol  (loss of hydrogen chloride)
* C=CO.O=CCl, Ea = 59.6 ± 0.4 kcal/mol  (retro-[2+2] cycloaddition)
* O=CC(O)CCl, Ea = 64.3 ± 0.4 kcal/mol
* C=O.O/C=C\Cl, Ea = 69.6 ± 2.0 kcal/mol  (retro-[2+2] cycloaddition)
* O[C@@H](Cl)[C@@H]1CO1, Ea = 88.3 ± 0.5 kcal/mol
* Cl.[O-]C1=C[OH+]C1, Ea = 93.9 ± 0.4 kcal/mol  (loss of hydrogen chloride)

CC1=CSC(C)O1
* C/C=[S+]\C=C(\C)[O-], Ea = 35.1 ± 0.5 kcal/mol  (ring opening)
* C=CSCC(C)=O, Ea = 72.3 ± 0.5 kcal/mol
* C=COC(C)C=S, Ea = 73.0 ± 2.1 kcal/mol
* CC1=CSCCO1, Ea = 78.8 ± 0.5 kcal/mol

CO[C@@H]1N/C(=N\O)C[C@@H]1C
* CC1C=N/C(=N\O)C1.CO, Ea = 59.7 ± 0.7 kcal/mol  (loss of methanol)
* CCCC(/N=C\OC)=N/O, Ea = 112.3 ± 0.7 kcal/mol

BC(O)F.CNC1NO1
* CNC(N)=O.FC1[BH2-][OH+]1, Ea = 39.0 ± 2.1 kcal/mol

C/C=C/CC#N.CC1(P)NCS1
* C[C@@H](CCC#N)N1CS[C@]1(C)P, Ea = 47.3 ± 0.8 kcal/mol  (addition)
* C/C=C/C/C=N/PC1(C)NCS1, Ea = 73.6 ± 0.8 kcal/mol  (addition)

N[C@@H]1C(=S)N[C@H]1O
* NC(=S)C(N)C=O, Ea = 37.4 ± 0.5 kcal/mol

CC/C(CN)=C(\C)C1(F)CC1
* CCC(=C/N)/C(C)=C(\F)CC, Ea = 69.4 ± 0.8 kcal/mol
* CC(C1(F)CC1)C1(CN)CC1, Ea = 84.0 ± 2.1 kcal/mol

C=NC1(S)CS1.C[C@H]1N[C@H](N)N1
* C[C@@H]1N[C@@H](N)N1C/N=C(/S)CS, Ea = 16.8 ± 0.8 kcal/mol

CC1=NC(C)(O)C1
* C=C(C)/N=C(\C)O, Ea = 27.6 ± 0.5 kcal/mol  (ring opening)
* C=C(C)/N=C(/C)O, Ea = 39.6 ± 0.5 kcal/mol  (ring opening)
* CC(=N)CC(C)=O, Ea = 54.9 ± 0.5 kcal/mol
* C=C(C)O.CC#N, Ea = 63.1 ± 0.5 kcal/mol  (retro-[2+2] cycloaddition)

CC1(C2(C)[BH2-][SH+]2)CN1
* C[C@@H](BS)[C@@]1(C)CN1, Ea = 27.0 ± 0.6 kcal/mol
* C=[NH+]/C(C)=C(/C)[BH2-]S, Ea = 49.8 ± 0.6 kcal/mol
* C=[NH+]/C(C)=C(\C)[BH2-]S, Ea = 50.6 ± 0.6 kcal/mol
* CC1=[S+][BH2-]1.CC1CN1, Ea = 67.0 ± 0.6 kcal/mol
* C/N=C(\C)C1(C)[BH2-][SH+]1, Ea = 69.4 ± 0.6 kcal/mol
* CC(=N)CC1(C)[BH2-][SH+]1, Ea = 79.5 ± 2.1 kcal/mol
* CC1=NC1.CC1[BH2-][SH+]1, Ea = 104.6 ± 0.6 kcal/mol

CNC(=[OH+])[BH-](O)CO
* C.N=C(O)B(O)CO, Ea = 83.2 ± 0.6 kcal/mol  (loss of methane)